Easiest reactions found, calculated (gas phase, electronic energies; reactants and products apart; closed-shell steps only)

Reactant: C#CC1CS1.NN
Product: C#CC(CS)NN
Reaction energy: -19.2 ± 0.5 kcal/mol
Barrier: 40.6 ± 0.5 kcal/mol

Reactant: CC(F)CC#CN(C)C
Product: C/C=C\C#CN(C)C.F
Reaction energy: 12.1 ± 0.6 kcal/mol
Barrier: 59.9 ± 0.6 kcal/mol

Reactant: CC(F)CC#CN(C)C
Product: C/C=C/C#CN(C)C.F
Reaction energy: 12.9 ± 0.6 kcal/mol
Barrier: 60.6 ± 0.6 kcal/mol

Reactant: CC(F)CC#CN(C)C
Product: C=CCC#CN(C)C.F
Reaction energy: 18.1 ± 0.6 kcal/mol
Barrier: 62.5 ± 0.6 kcal/mol

Reactant: CC(F)CC#CN(C)C
Product: C=C=CN(C)C.C=CF
Reaction energy: 27.4 ± 0.6 kcal/mol
Barrier: 62.8 ± 0.7 kcal/mol

Reactant: CC(F)CC#CN(C)C
Product: CC1C/C1=C(/F)N(C)C
Reaction energy: 1.5 ± 0.6 kcal/mol
Barrier: 68.5 ± 0.6 kcal/mol

Reactant: CC(F)CC#CN(C)C
Product: CN(C)C1=CCC(F)C1
Reaction energy: -32.8 ± 0.7 kcal/mol
Barrier: 71.4 ± 2.1 kcal/mol

Reactant: CC(F)CC#CN(C)C
Product: CC(C#CN(C)C)CF
Reaction energy: 3.4 ± 0.6 kcal/mol
Barrier: 74.9 ± 0.6 kcal/mol

Reactant: CC(F)CC#CN(C)C
Product: C#CCC(C)F.C=NC
Reaction energy: 15.6 ± 0.6 kcal/mol
Barrier: 116.2 ± 2.1 kcal/mol

Reactant: CC(C)OC1(C)CNC1
Product: C=CC.CC1(O)CNC1
Reaction energy: 16.8 ± 0.6 kcal/mol
Barrier: 68.2 ± 0.6 kcal/mol

Reactant: CC(C)OC1(C)CNC1
Product: CC(C)O.CC1=CNC1
Reaction energy: 19.8 ± 0.6 kcal/mol
Barrier: 73.2 ± 0.6 kcal/mol

Reactant: CC(C)OC1(C)CNC1
Product: CNC[C-](C)[O+]=C(C)C
Reaction energy: 44.5 ± 0.6 kcal/mol
Barrier: 74.9 ± 0.7 kcal/mol